Computed reactions, easiest found (gas phase, electronic energies; relative to separate molecules)

reaction, barrier, reaction energy (kcal/mol)
C=C[C@H]1NC[C@@]1(C)C(=O)F>>C=C/C=N/C/C(C)=C(\O)F  32.3 ± 2.1  7.0 ± 0.7
C=C[C@H]1NC[C@@]1(C)C(=O)F>>C/C1=C(\F)OC/C=C\NC1  34.8 ± 0.8  10.3 ± 0.7
C=C[C@H]1NC[C@@]1(C)C(=O)F>>C=CC(N=C)/C(C)=C(\O)F  45.1 ± 0.7  13.6 ± 0.7
C=C[C@H]1NC[C@@]1(C)C(=O)F>>C/C1=C(/F)OC/C=C/NC1  51.1 ± 0.7  44.8 ± 0.8
C=C[C@H]1NC[C@@]1(C)C(=O)F>>C=C(CN/C=C/C)C(=O)F  53.8 ± 0.7  -6.3 ± 0.7
Br.CP(C)C1=CC(=O)C=CC1=O>>CP(C)C1(Br)CC(=O)C=CC1=O  36.7 ± 0.9  -14.2 ± 0.9
Br.CP(C)C1=CC(=O)C=CC1=O>>CP(C)C1=CC(=O)CC(Br)C1=O  40.4 ± 0.9  -16.4 ± 0.9
Br.CP(C)C1=CC(=O)C=CC1=O>>CP(C)C1=CC(=O)C(Br)CC1=O  41.0 ± 0.9  -15.7 ± 0.9